[R]CS(=O)(=O)Cl with phosphaethene: computed barriers against R (gas phase, electronic energies; relative to separate molecules; lowest routes found; ±0.07 eV)

R = mercapto: C=P.O=S(=O)(Cl)CS → O=S(=O)(CS)CPCl

| R | barrier relative to R = H (eV) | reaction energy (eV) |
|---|---|---|
| bromo | -0.05 | -1.77 |
| silyl | +0.05 | -1.74 |
| chloromethyl | 0.00 | -1.73 |
| H | 0.00 | -1.73 |
| mercapto | -0.09 | -1.83 |
| 4-fluorophenyl | -0.05 | -1.78 |
(R = H: 1.91 eV)